Isomers by computed energy, kcal/mol (electronic energies, gas phase; best shapes found; ±0.7 kcal/mol)

| isomer | energy |
|---|---|
| CC(=O)CNC(=S)NCF | 0.0 |
| C/C(O)=C\NC(=S)NCF | 11.7 |
| C=C(O)CNC(=S)NCF | 14.1 |
| CC(=O)CN/C(S)=N\CF | 18.7 |
| CC(=O)C[NH2+]/C([S-])=N/CF | 25.4 |
| CC(=O)C/N=C(\[S-])[NH2+]CF | 30.4 |